Computed reactions and their energies (electronic energies, gas phase; reactants and products apart; closed-shell steps only)

**C/C=C(N)/C(C)=C(\N)CON**

| product | reaction energy (kcal/mol) | kind |
|---|---|---|
| CC/C(N)=C(/C)C(=N)CON | -1.8 ± 0.8 | [1,5] hydrogen shift |
| CC=C=C(C)C(=N)CON.N | 27.8 ± 0.8 | loss of ammonia |
| CCC(=N)C(C)C(=N)CON | -3.4 ± 0.8 |  |
| C/C=C(\N)C(C)C(=N)CON | -2.6 ± 0.8 |  |


**CCOSCOCBr**

| product | reaction energy (kcal/mol) | kind |
|---|---|---|
| C=O.[CH2-][S+](Br)OCC | 35.3 ± 0.6 | loss of formaldehyde |
| CCO.S=COCBr | -0.6 ± 0.6 | loss of ethanol |
| C=C.OSCOCBr | 19.4 ± 0.6 | loss of ethylene |


**C/C=C(\ONCC)SS**

| product | reaction energy (kcal/mol) | kind |
|---|---|---|
| CC=N.CCC(=O)SS | -40.5 ± 0.6 |  |
| C=CC(=S)ONCC.S | 8.9 ± 0.6 | loss of hydrogen sulfide |
| C/C=C(\OCNC)SS | -27.3 ± 0.6 |  |


**CC(O)(/C=N/N)NCO**

| product | reaction energy (kcal/mol) | kind |
|---|---|---|
| C=O.CC(N)(O)/C=N/N | 19.5 ± 0.6 | loss of formaldehyde |
| CC(=O)/C=N/N.NCO | 11.5 ± 0.6 |  |
| C=NC(C)(O)/C=N/N.O | 14.8 ± 0.6 | loss of water |
| CC(/C=N/N)=N\CO.O | 13.1 ± 0.6 | loss of water |
| CC(/C=N/N)=N/CO.O | 15.9 ± 0.6 | loss of water |


**C=C1NNC=C1C**

| product | reaction energy (kcal/mol) | kind |
|---|---|---|
| C/C(C=N)=C1\CN1 | 14.5 ± 0.5 | [1,5] shift of a group |
| Cc1c[nH]nc1C | -32.5 ± 0.5 | [1,3] hydrogen shift |
| C=C1[NH2+][N-]C=C1C | 26.8 ± 0.5 | [1,2] hydrogen shift |
| C=C1[N-][NH+]=CC1C | 15.1 ± 0.5 | hydrogen shift |
| C=C1NN[C]C1C | 35.2 ± 0.5 | [1,2] hydrogen shift |
| Cc1cn[nH]c1C | -31.6 ± 0.5 | [1,5] hydrogen shift |


**C=CC(Br)=C=CO**

| product | reaction energy (kcal/mol) | kind |
|---|---|---|
| Br.C=CC#CC=O | 11.8 ± 0.5 | loss of hydrogen bromide |
| O/C=C1\CC=C1Br | -5.7 ± 0.5 | ring closure (ring of 4) |
| CC1C(Br)=C1C=O | 11.1 ± 0.5 |  |
| C=C/C(Br)=C\C=O | -22.7 ± 0.5 | [1,3] hydrogen shift |
| C/C=C(/Br)C#CO | 7.0 ± 0.5 | [1,5] hydrogen shift |
| C#C/C(Br)=C\CO | 5.0 ± 0.5 | [1,5] shift of a group |
| C/C=C(\Br)C#CO | 7.3 ± 0.5 | [1,5] hydrogen shift |
| C#C.OCC#CBr | 53.0 ± 0.5 | loss of acetylene |


**CC/C(C)=C(\F)SN**

| product | reaction energy (kcal/mol) | kind |
|---|---|---|
| CCC(C)C(F)=S=N | 24.9 ± 0.6 | [1,4] hydrogen shift |
| C=C(CC)C(F)SN | 2.0 ± 0.6 | [1,3] hydrogen shift |


**C=C=C1O[C@@H]2CC[C@H]1O2**

| product | reaction energy (kcal/mol) | kind |
|---|---|---|
| C=C1C(=O)C1CCC=O | 15.4 ± 0.4 |  |
| C=CC(=O)C1CC=CO1 | -17.1 ± 0.4 |  |
| C=C=C1OC=CCC1O | 6.0 ± 0.4 |  |


**C=C=C1SC1=S.CC(=O)C(C)O**

| product | reaction energy (kcal/mol) | kind |
|---|---|---|
| C=C=C(S)C(=S)OC(C)C(C)=O | -33.9 ± 0.8 |  |
| C=C=C1SC1(S)O/C(C)=C(/C)O | -0.2 ± 0.8 | addition |
| C[C@@H](O)[C@@]1(C)CC#CC(=S)SO1 | -4.2 ± 0.9 |  |
| C=C(CC(=O)C(C)O)C1=C(S)S1 | -18.1 ± 0.9 | addition |


**CCSN(/C(C)=C\F)C(C)C**

| product | reaction energy (kcal/mol) | kind |
|---|---|---|
| C/C(CF)=N/C(C)C.CC=S | 7.2 ± 0.8 |  |
| C=CC.CCSN/C(C)=C\F | 17.4 ± 0.8 | loss of propene |


**CC(C=N)C/C(O)=C(\N)CN**

| product | reaction energy (kcal/mol) | kind |
|---|---|---|
| C=C(N)C(=O)CC(C)C=N.N | 2.0 ± 0.8 | loss of ammonia |
| C[C@@H](C=N)C[C@H](O)C(=N)CN | -0.6 ± 0.8 | [1,3] hydrogen shift |
| CC(C)C=N.NCC(N)=C=O | 27.4 ± 0.8 |  |
| C#N.CCC/C(O)=C(\N)CN | 11.8 ± 0.8 | loss of hydrogen cyanide |


**CN(O)[Si](C)(O)C=O**

| product | reaction energy (kcal/mol) | kind |
|---|---|---|
| CN(C=O)[Si](C)(O)O | -101.7 ± 0.6 |  |
| CN(O)C=O.C[Si-]=[OH+] | 41.4 ± 0.6 |  |
| CN1O[C@@H](O)[Si@]1(C)O | 8.4 ± 0.6 |  |
| C=O.CN1O[Si]1(C)O | 8.9 ± 0.6 | loss of formaldehyde |